Partners for CC(=O)NCN: lowest calculated barriers found (gas phase, electronic energies; relative to separate molecules; products apart, ions in contact; closed-shell steps only)

| partner | products | barrier (eV) | reaction energy (eV) |
|---|---|---|---|
| hydrogen chloride | C=[NH2+].CC(N)=O.[Cl-] | 0.68 ± 0.02 | -0.10 ± 0.02 |
| ozone | CC(=O)/[NH+]=C/N.[O-]OO | 0.85 ± 0.09 | 0.39 ± 0.09 |
| hydroxylamine | CC(O)(NCN)ON | 1.45 ± 0.02 | 0.14 ± 0.02 |
| hydrazoic acid | CC(=O)NC[NH2+][NH-].N#N | 1.50 ± 0.03 | -0.19 ± 0.03 |
| imidazole | CC(O)(NCN)n1ccnc1 | 1.52 ± 0.03 | 0.28 ± 0.03 |
| water | CC(O)(O)NCN | 1.81 ± 0.02 | 0.25 ± 0.02 |
| phosphine | CC(O)(P)NCN | 2.06 ± 0.02 | 0.39 ± 0.02 |
| hydrogen cyanide | C/C(=N/CN)OC=N | 2.23 ± 0.02 | 0.45 ± 0.02 |
| 1,3-butadiene | C=CC(C)O/C(C)=N\CN | 2.37 ± 0.03 | 0.16 ± 0.03 |
| methyl vinyl ether | COC(C)NCNC(C)=O | 2.57 ± 0.03 | -0.90 ± 0.03 |